Lowest calculated barriers found (gas phase, no zero-point energy; products apart; machine-learned potential)

Reactant: CC(=S)C(=O)OC(C)P
Product: CC(=S)C(=O)O.CC=P
Barrier: 1.78 ± 0.03 eV
Reaction energy: 0.52 ± 0.03 eV

Reactant: CC(=S)C(=O)OC(C)P
Product: C=CP.CC(=S)C(=O)O
Barrier: 2.11 ± 0.03 eV
Reaction energy: 0.64 ± 0.03 eV

Reactant: CC(=S)C(=O)OC(C)P
Product: C=C1S[C@]1(O)O[C@@H](C)P
Barrier: 2.19 ± 0.03 eV
Reaction energy: 1.46 ± 0.03 eV

Reactant: CC(=S)C(=O)OC(C)P
Product: C=C(S)C(=O)OC(C)P
Barrier: 2.63 ± 0.03 eV
Reaction energy: -0.02 ± 0.03 eV

Reactant: CC(=S)C(=O)OC(C)P
Product: C[C@H]1O[C@](C)(C=O)SP1
Barrier: 2.75 ± 0.03 eV
Reaction energy: -0.55 ± 0.03 eV

Reactant: CC(=S)C(=O)OC(C)P
Product: CC(=S)[C@H]1OP[C@@H](C)O1
Barrier: 3.20 ± 0.03 eV
Reaction energy: -0.13 ± 0.03 eV

Reactant: BCC(C)F
Product: BF.C=CC
Barrier: 0.53 ± 0.02 eV
Reaction energy: -0.70 ± 0.02 eV

Reactant: BCC(C)F
Product: B/C=C/C.F
Barrier: 2.14 ± 0.02 eV
Reaction energy: 0.50 ± 0.02 eV

Reactant: C=C([C@H](F)[C@H](C)[SiH3])[C@H](C)F
Product: C=C(/C=C/C)C(C)F.F[SiH3]
Barrier: 1.25 ± 0.03 eV
Reaction energy: -1.05 ± 0.03 eV

Reactant: C=C([C@H](F)[C@H](C)[SiH3])[C@H](C)F
Product: C=CC(=C)[C@H](F)[C@H](C)[SiH3].F
Barrier: 2.47 ± 0.03 eV
Reaction energy: 0.59 ± 0.03 eV

Reactant: C=C([C@H](F)[C@H](C)[SiH3])[C@H](C)F
Product: C/C(=C\F)C(C)F.CC=[SiH2]
Barrier: 2.80 ± 0.03 eV
Reaction energy: 1.78 ± 0.03 eV

Reactant: C=C([C@H](F)[C@H](C)[SiH3])[C@H](C)F
Product: C=C(CC)[C@H](F)[C@H](C)[SiH2]F
Barrier: 2.81 ± 0.03 eV
Reaction energy: -2.19 ± 0.03 eV